Computed reactions, easiest found (gas phase, electronic energies; products apart, ions in contact; closed-shell steps only)

Start: [O-]CCO
1. O=CC[O-].[H][H]; energy change 21.5 ± 0.2 kcal/mol, barrier 31.7 ± 0.2 kcal/mol  (loss of hydrogen)
2. O[CH-]CO; energy change 33.8 ± 0.2 kcal/mol, barrier 49.4 ± 0.2 kcal/mol  ([1,3] hydrogen shift)
3. C1CO1.[OH-]; energy change 35.5 ± 0.2 kcal/mol, barrier 72.2 ± 0.3 kcal/mol  (loss of hydroxide)
4. [CH2-]OCO; energy change 47.0 ± 0.2 kcal/mol, barrier 74.8 ± 2.0 kcal/mol  ([1,2] shift of a group)

Start: CC[C@@]1([C@H](N)O)CCNO1
1. CCC1(C=N)CCNO1.O; energy change 15.5 ± 0.7 kcal/mol, barrier 50.0 ± 0.7 kcal/mol  (loss of water)
2. CCC1(C=O)CCNO1.N; energy change 14.0 ± 0.7 kcal/mol, barrier 51.5 ± 0.7 kcal/mol  (loss of ammonia)
3. CC[C@](O)(CC=N)[C@H](N)O; energy change -30.7 ± 0.7 kcal/mol, barrier 60.3 ± 2.1 kcal/mol
4. CC/C(CCNO)=C(/N)O; energy change 8.6 ± 0.7 kcal/mol, barrier 71.6 ± 0.8 kcal/mol
5. CC/C(=C/CNO)C(N)O; energy change 14.3 ± 0.7 kcal/mol, barrier 83.6 ± 0.7 kcal/mol
6. CC[C@]1(O)ONCC[C@@H]1N; energy change -1.8 ± 0.7 kcal/mol, barrier 100.0 ± 0.7 kcal/mol

Start: BN(S)CCOC
1. COCCNBS; energy change -42.2 ± 0.5 kcal/mol, barrier 86.9 ± 0.6 kcal/mol

Start: O=C1CPC1F
1. C=C=O.FC=P; energy change 32.5 ± 0.4 kcal/mol, barrier 52.7 ± 0.4 kcal/mol  (retro-[2+2] cycloaddition)
2. F.O=C1C=PC1; energy change 4.2 ± 0.4 kcal/mol, barrier 57.1 ± 0.4 kcal/mol  (loss of hydrogen fluoride)
3. O[C@@]12CP1[C@@H]2F; energy change 14.7 ± 0.4 kcal/mol, barrier 59.2 ± 0.4 kcal/mol
4. OC12C[PH]1=C2F; energy change 59.6 ± 0.4 kcal/mol, barrier 75.4 ± 0.4 kcal/mol
5. OC1=CPC1F; energy change 10.3 ± 0.4 kcal/mol, barrier 76.3 ± 0.5 kcal/mol  ([1,3] hydrogen shift)
6. C=PC(F)C=O; energy change 10.5 ± 0.4 kcal/mol, barrier 78.9 ± 0.5 kcal/mol
7. O=C1CC1PF; energy change 2.4 ± 0.4 kcal/mol, barrier 80.2 ± 0.4 kcal/mol